Isomers, calculated energies in kcal/mol (gas phase, no zero-point energy; best shapes found; ±0.6 kcal/mol)

isomer,energy
N=CC(=N)C#CBr,0.0
C=NC(=N)C#CBr,4.9
C=C(C#CBr)N=N,24.7
BrC#CC12CN1N2,56.3

isomer,energy
CC(C)(N)C1=C(O)NSC1,0.0
CC(C)(N)C(=C=O)CSN,5.9
C[C@@]1(N)C[C@]1(C=O)CSN,9.7

isomer,energy
CN1[C]C(N)NCC1,0.0
CN1CCNC1[C]N,4.5
CN(C#CN)CCN,5.8
CN([C]C=N)CCN,12.2

isomer,energy
C=C1SSN[C@@H](F)[C@H]1C,0.0
C/C=C(\C)SS/N=C/F,10.2
C=C(CC)SS/N=C\F,12.7
CC1C(F)N=S2SC12C,15.0

isomer,energy
OCC1=CC(F)OCO1,0.0
OC/C=C1/OCOC1F,6.3
OCC#CC(F)OCO,34.0
OCOC(F)/C=C1\CO1,35.4

isomer,energy
CCC(/C=C\CC(O)O)=N\O,0.0
CC[C@@H](NO)C1=CC[C@@H](O)O1,2.0
CCC(=C=CCC(O)O)NO,25.0